Easiest computed reactions found for CC(=N)CC#N, by partner (gas phase, no zero-point energy; relative to separate molecules; ±0.7 kcal/mol)

| partner | products | barrier (kcal/mol) | reaction energy (kcal/mol) |
|---|---|---|---|
| N,N-dimethylvinylamine | CC(=N)C=C=NC(C)N(C)C | 26.1 | 1.0 |
| pyrrole | C[C@@](N)(CC#N)[C@@H]1C=CN=C1 | 31.3 | -1.6 |
| 1-methoxybutadiene | COC1C=CCN=C1CC(C)=N | 34.1 | -17.6 |
| hydrogen cyanide | C=C(CC#N)NC=N | 37.4 | -9.3 |
| ethanol | CCOC(C)(N)CC#N | 39.8 | -16.6 |
| phosphine | CC(N)(P)CC#N | 41.7 | -16.7 |